Calculated reactions (gas phase, no zero-point energy; closed-shell steps only)

# Cc1ccc(CSCC2CC2)cc1

| product | barrier (eV) | kind |
|---|---|---|
| CC/C=C/SCc1ccc(C)cc1 | 3.19 ± 0.10 |  |


# OB(O)CSCOC(F)(F)F

| product | barrier (eV) | kind |
|---|---|---|
| COC(F)(F)F.OB(O)C=S | 3.06 ± 0.03 |  |
| CSCOC(F)(F)F.O=BO | 3.08 ± 0.03 |  |
| C=S.OB(O)COC(F)(F)F | 3.46 ± 0.04 |  |
| OB1CSCO1.OC(F)(F)F | 3.69 ± 0.03 |  |


# C=CC=C=CC(C)(S)CCN

| product | barrier (eV) | kind |
|---|---|---|
| C#CCC=C.C/C(S)=C\CN | 2.73 ± 0.03 |  |
| C=CCC1=CC(C)(CCN)S1 | 2.80 ± 0.04 |  |


# C=C(C)C/C=C(\Cl)C[SiH3]

| product | barrier (eV) | kind |
|---|---|---|
| C=C(C)CC=C=C[SiH3].Cl | 2.75 ± 0.03 | loss of hydrogen chloride |
| CC1(C)CC1/C(Cl)=C\[SiH3] | 2.80 ± 0.03 |  |
| C#CC.C=CC(Cl)C[SiH3] | 3.27 ± 0.03 |  |


# O=[N+]([O-])CSCCc1ccccc1

| product | barrier (eV) | kind |
|---|---|---|
| C=[N+]([O-])O.S=CCc1ccccc1 | 2.26 ± 0.04 |  |
| O=NOCSCCc1ccccc1 | 2.37 ± 0.04 | [1,2] shift of a group |
| [O-]/[N+](O)=C/SCCc1ccccc1 | 2.83 ± 0.04 | [1,3] hydrogen shift |
| C=Cc1ccccc1.O=[N+]([O-])CS | 3.03 ± 0.04 |  |
| C=S.O=NOCCc1ccccc1 | 3.33 ± 0.04 |  |


# C#C/C(CN)=C(/O)CN

| product | barrier (eV) | kind |
|---|---|---|
| C#CC(CN)C(=O)CN | 1.83 ± 0.03 | [1,3] hydrogen shift |
| C=C=C(CN)C1(O)CN1 | 2.75 ± 0.09 |  |
| NCC(O)C1=C=CNC1 | 4.00 ± 0.03 |  |